Calculated reaction energies (electronic energies, gas phase; reactants and products apart; closed-shell steps only; machine-learned potential)

Reactions of O/C=C1\C2SN12
1. OC=C=NC=S; energy change -31.8 ± 0.4 kcal/mol
2. O/C=C1C=[N+]\1[S-]; energy change 10.3 ± 0.4 kcal/mol

---

Reactions of C/C=C1/CNCSS1
1. C=NC/C(=C/C)SS; energy change 16.7 ± 0.6 kcal/mol
2. CCC(=S)CNC=S; energy change 0.8 ± 0.6 kcal/mol
3. CC1SCNCC1=S; energy change 4.1 ± 0.6 kcal/mol
4. C=CC(=S)CNCS; energy change 21.4 ± 0.6 kcal/mol
5. C=NCC(CC)=S=S; energy change 18.3 ± 0.6 kcal/mol

---

Reactions of S=CC#CCCS
1. C=C=CC=S.C=S; energy change 25.3 ± 0.5 kcal/mol
2. C1=[S+][C-]2CCSC12; energy change 15.2 ± 0.5 kcal/mol
3. SC=C=C1CC1S; energy change 19.5 ± 0.5 kcal/mol

---

Reactions of CC(O)[BH-]1C(F)C(Cl)=[N+]1N
1. C.N[N+]1=C(Cl)C(F)[BH-]1C=O; energy change 11.8 ± 0.7 kcal/mol

---

Reactions of CC1N=C1Br.CCCC=O
1. CCCC(O)N1C(C)=C1Br; energy change 16.6 ± 0.7 kcal/mol

---

Reactions of C#CO/C(Cl)=N\OC
1. CO/N=C(/Cl)C=C=O; energy change -52.6 ± 0.6 kcal/mol
2. C/C=C1\ON=C(Cl)O1; energy change -56.4 ± 0.6 kcal/mol

---

Reactions of CCOC(C)(N)CCS
1. C=C(N)CCS.CCO; energy change 17.1 ± 0.6 kcal/mol
2. C=CC(C)(N)OCC.S; energy change 19.8 ± 0.6 kcal/mol
3. CCO/C(C)=C\CS.N; energy change 17.1 ± 0.6 kcal/mol
4. C=C(CCS)OCC.N; energy change 14.9 ± 0.6 kcal/mol
5. C=S.CCOC(C)(C)N; energy change 25.7 ± 0.6 kcal/mol
6. C.CCOC(=N)CCS; energy change 5.0 ± 0.6 kcal/mol

---

Reactions of C=C(S)/C=C(/C)C=O
1. CC1=CC(=S)CC1O; energy change -15.9 ± 0.6 kcal/mol

---

Reactions of BN=C=O.C/C=C/C(N)N
1. CCC(BN=C=O)C(N)N; energy change -29.7 ± 0.7 kcal/mol
2. B/N=C(\O)C(C=C)C(N)N; energy change -2.0 ± 0.7 kcal/mol
3. BNC(=O)C(C)C=C(N)N; energy change -27.9 ± 0.7 kcal/mol
4. BNC(=O)C/C=C/C(N)N; energy change -16.6 ± 0.7 kcal/mol
5. BNC(=O)C(N)(N)/C=C/C; energy change -21.7 ± 0.7 kcal/mol

---

Reactions of C=CC(N)NO.N#CC12C=C1N2
1. C=CC(N)[NH+](O)C1[C-]2NC21C#N; energy change 2.9 ± 0.9 kcal/mol

---

Reactions of N=C(CO)SC(O)Cl
1. NC(=S)CO.O=CCl; energy change -2.2 ± 0.6 kcal/mol
2. Cl.N=C(CO)SC=O; energy change 4.6 ± 0.6 kcal/mol
3. N=C(S)CO.O=CCl; energy change 10.2 ± 0.6 kcal/mol
4. N=C(Cl)CO.OC=S; energy change 8.5 ± 0.6 kcal/mol

---

Reactions of N[C@H](CCO)[C@@H](N)O
1. N.NC(C=O)CCO; energy change 13.5 ± 0.6 kcal/mol
2. N=CC(N)CCO.O; energy change 15.1 ± 0.6 kcal/mol
3. N.NC(O)/C=C\CO; energy change 21.7 ± 0.6 kcal/mol
4. N=C(CCO)C(N)O.[H][H]; energy change 30.9 ± 0.6 kcal/mol
5. CCO.N=CC(N)O; energy change 23.4 ± 0.6 kcal/mol